Isomers by computed energy, kcal/mol (gas phase, electronic energies; best shapes found; ±0.5 kcal/mol)

| isomer | energy |
|---|---|
| C/N=C/C(Br)C(C)(C)Cl | 0.0 |
| CN/C=C(\Br)C(C)(C)Cl | 2.5 |
| CNC(Cl)C(Br)=C(C)C | 4.6 |
| CNC[C@@]1(Br)C[C@@]1(C)Cl | 18.3 |
| CN[C]C(Br)C(C)(C)Cl | 27.5 |
| C=[NH+][CH-]C(Br)C(C)(C)Cl | 29.0 |

---

| isomer | energy |
|---|---|
| CC1=NCOC1C | 0.0 |
| CC(C)=NCC=O | 8.7 |
| C=NC(C)(C)C=O | 12.6 |

---

| isomer | energy |
|---|---|
| CN1CCCOC1 | 0.0 |
| CC1COCN1C | 2.2 |
| C=CCOCNC | 18.4 |

---

| isomer | energy |
|---|---|
| O=C(O)C1(Cl)CC1 | 0.0 |
| OC1=C(Cl)CCO1 | 11.7 |
| CCC1(Cl)OC1=O | 18.2 |
| O=C=C(Cl)CCO | 24.1 |